Computed activation energies (gas phase, no zero-point energy; machine-learned potential)

From FC#COC1CP1
- F/C=C1/OC2CP12: Ea = 22 ± 1 kcal/mol
- C=CPC(F)=C=O: Ea = 28 ± 1 kcal/mol
- O=C=C(F)CC=P: Ea = 39 ± 1 kcal/mol
- C1=CP1.O=C=CF: Ea = 40 ± 1 kcal/mol

* * *

From O=C=C1OOC1=O
- O=C1OC(=O)C1=O: Ea = 10 ± 2 kcal/mol

* * *

From C=C[C@@H]1CP[Si@]1(C)[C@@H](C)Cl
- C=C[C@@H]1CP[C@@H](C)[Si@]1(C)Cl: Ea = 37 ± 1 kcal/mol
- C/C=C\C/P=[Si](\C)C(C)Cl: Ea = 41 ± 1 kcal/mol
- C=[Si](PC/C=C/C)C(C)Cl: Ea = 57 ± 1 kcal/mol
- C=C[C@@H]1CP[Si@]1(C)C=C.Cl: Ea = 58 ± 1 kcal/mol
- C=CC1CP=[Si]1C.CCCl: Ea = 76 ± 1 kcal/mol
- C[C@H]1[C@@H]2CP1[Si@]2(C)[C@@H](C)Cl: Ea = 77 ± 1 kcal/mol
- C=CCC/P=[Si](\C)C(C)Cl: Ea = 78 ± 1 kcal/mol
- C=CCCP/[Si](C)=C(\C)Cl: Ea = 84 ± 1 kcal/mol

* * *

From C=C[C@@H](S)[C@H](C=C)OCS
- C=C[C@@H](S)[C@@H](O)C=C.C=S: Ea = 43 ± 1 kcal/mol